Isomers, calculated energies in kcal/mol (gas phase, no zero-point energy; best shapes found; ±0.6 kcal/mol)

C[C@@H]1C[Se][C@H]1C(F)(F)F < FC(F)(F)/C=C/CC[SeH] < C=CC([Se]C)C(F)(F)F < C[Se]C/C=C\C(F)(F)F
0.0, 7.1, 8.4, 9.9